Loss of water, calculated (electronic energies, gas phase; products apart; closed-shell steps only; ±0.6 kcal/mol)

reaction energy in kcal/mol
C=C(C)C(N)N(O)CC → C=C(C)C(N)/N=C\C.O: -21
CC(=O)[C@]1(O)NC[Si@H](C)N1 → CC(=O)C1=NC[SiH](C)N1.O: 2
C=CC(O)(S)C(C)C → C=CC(S)=C(C)C.O: 10
CC[C@H](C)[C@@H]1C[C@@](C)(O)C1 → CC[C@H](C)[C@H]1C=C(C)C1.O: 17
CCC(F)(CN)SCCO → C=CSC(F)(CC)CN.O: 10
CCCCC(N)(O)[SiH3] → CCCCC(=N)[SiH3].O: 10
C/C=C/C(O)(NC=S)OC → C/C=C/C(=N/C=S)OC.O: 16
CN1[C@H](O)[Si@@H]([SiH3])C1(C)C → CN1C=[Si]([SiH3])C1(C)C.O: 21
OCC1=CCN=CC1 → C=C1C=CN=CC1.O: 8
CC(O)(O)C1(C=O)CCO1 → CC(=O)C1(C=O)CCO1.O: 13
C=C[C@H](C)[C@](N)(O)CO → C=CC(C)C(=N)CO.O: 14
CCCSCC(O)/N=C\N → CCCSC/C=N/C=N.O: 20
CC(C)(C)/N=N/C(O)CCl → CC(C)(C)/N=N/C=C/Cl.O: 17
BCC(O)CO → B/C=C/CO.O: 11
CO/C(=N/N)C(O)=S → COC1=NNC1=S.O: 33